Isomers by computed energy, kcal/mol (gas phase, electronic energies; best shapes found; machine-learned potential)

C/N=N\CC(C)=O < C=NN(C)CC=O < C/N=N\C=C/CO < C/N=N\C=C\CO < C/N=N\CC1CO1
0.0, 3.5 ± 0.5, 13.8 ± 0.5, 15.4 ± 0.5, 27.9 ± 0.5

C[C@H]1[C@@H](Cl)OB(N)[C@@H]1C < CC[C@]1(C)NBO[C@@H]1Cl < C/C=C(\C)C(Cl)OBN
0.0, 15.6 ± 0.7, 24.4 ± 0.6

C=CCC(=O)C(=O)C=O < C=C/C=C1\OC(O)C1=O < C=C/C=C1/OC1(O)C=O
0.0, 8.0 ± 0.4, 23.1 ± 0.4

CS(=O)(=O)C(N)(C#N)CC(F)F < C[NH2+]C(C#N)(CC(F)F)S(=O)[O-] < C=S(=O)(O)C(N)(C#N)CC(F)F
0.0, 11.0 ± 0.8, 45.1 ± 0.8